Calculated relative energies of isomers, kcal/mol (electronic energies, gas phase; best shapes found)

| isomer | energy |
|---|---|
| CC(=O)C(P)=C(C)C | 0.0 |
| C=C(C)/C(P)=C(/C)O | 5.9 ± 0.6 |
| C=C(O)C(P)=C(C)C | 11.4 ± 0.6 |
| C/C(O)=C1/PC1(C)C | 11.6 ± 0.6 |

---

| isomer | energy |
|---|---|
| OC(=N\CCl)/C(F)=C\S | 0.0 |
| O/C(=N\CCl)C1(F)CS1 | 0.7 ± 0.7 |
| OC(/N=C/Cl)=C(/F)CS | 8.1 ± 0.7 |
| OC(/N=C\Cl)=C(/F)CS | 9.1 ± 0.7 |

---

| isomer | energy |
|---|---|
| C=C(C)c1c[nH]oc1=O | 0.0 |
| C=C(C)c1cnoc1O | 1.9 ± 0.6 |
| C=C(C)C1(C=N)OC1=O | 7.3 ± 0.7 |
| CC1=C2C(=O)ONC2C1 | 34.0 ± 0.6 |
| C=C(C)C1[C]NOC1=O | 37.8 ± 0.6 |

---

| isomer | energy |
|---|---|
| CCCCC(=S)NC | 0.0 |
| CCCCC(=N)SC | 6.1 ± 0.6 |
| CCCC/C(S)=N\C | 14.9 ± 0.6 |
| CCC/C=C(\S)NC | 18.8 ± 0.6 |

---

| isomer | energy |
|---|---|
| CC(=S)/C(F)=C1\NC1=O | 0.0 |
| C/C([S-])=C(\F)C(=N)C#[O+] | 3.0 ± 2.1 |
| C/C([S-])=C(/F)C(=N)C#[O+] | 9.3 ± 2.1 |

---

| isomer | energy |
|---|---|
| C=C1[SiH2]CCC1C | 0.0 |
| C=C[SiH2]/C(C)=C/C | 14.5 ± 0.5 |
| C[C@H]1C[C@@H]2[SiH2][C@]12C | 35.9 ± 0.5 |

---

| isomer | energy |
|---|---|
| CCCC1=CCC[OH+]1 | 0.0 |
| C[C@H]1C[C@H]1[CH+]CCO | 10.3 ± 0.3 |
| [CH2+][C@@H]1[C@H](C)[C@H]1CCO | 14.4 ± 0.3 |

---

| isomer | energy |
|---|---|
| C[C@H]1C=N[C@@H](C)C1 | 0.0 |
| C/C=C/N=C(C)C | 13.6 ± 0.5 |
| C=C(C)/N=C\CC | 18.3 ± 0.5 |

---

| isomer | energy |
|---|---|
| CC1=COC(C)=CC=C1 | 0.0 |
| CC#CC/C=C(/C)C=O | 18.9 ± 0.4 |
| CC1=C=CC=C(C)CO1 | 30.9 ± 0.4 |
| CC1=C2C=CC2(C)CO1 | 31.5 ± 0.4 |
| CC1C=CC2=C(C2)OC1 | 44.6 ± 0.4 |

---

| isomer | energy |
|---|---|
| C/N=C1\CCCC1=O | 0.0 |
| C/N=C1\C(=O)CC1C | 15.5 ± 0.6 |
| CN[C@]12C[C@H]1CC2=O | 26.9 ± 0.6 |
| C=CCC(=C=O)NC | 31.8 ± 0.6 |